Easiest reactions found, calculated (electronic energies, gas phase; reactants and products apart; closed-shell steps only; from a machine-learned potential, ±0.6 kcal/mol)

# CNC(N)=C=C1CC1Cl
* C=CC(Cl)=C=C(N)NC, activation energy 32.5 kcal/mol, reaction energy -22.1 kcal/mol
* CNC(=N)C#CCCCl, activation energy 35.8 kcal/mol, reaction energy -30.7 kcal/mol
* C/N=C(N)/C=C1\CC1Cl, activation energy 36.0 kcal/mol, reaction energy -24.2 kcal/mol
* C[NH2+]C([NH-])=C=C1CC1Cl, activation energy 51.2 kcal/mol, reaction energy 34.8 kcal/mol
* C[N-]C([NH3+])=C=C1CC1Cl, activation energy 52.8 kcal/mol, reaction energy 37.0 kcal/mol

# C=C1C/C1=C/C.OCC1=CC1
* C[C@H]1C2=C(C2)C[C@H]2C[C@]21CO, activation energy 17.3 kcal/mol, reaction energy -56.2 kcal/mol

# CC(=O)OO.[CH2-][S+](C)C
* C=O.CC(=O)O.CSC, activation energy 4.7 kcal/mol, reaction energy -92.0 kcal/mol

# CC(C)(N)OS.N=C/C(O)=C/N
* CC(C)(N)OS.N=CC(=O)CN, activation energy 40.7 kcal/mol, reaction energy 4.9 kcal/mol

# CN(C)/C(Cl)=C(/Br)C=O
* C/N=C(\Cl)C(C)(Br)C=O, activation energy 71.2 kcal/mol, reaction energy -15.8 kcal/mol

# CC1CSC=C1NN
* CC1CSC/C1=N/N, activation energy 62.9 kcal/mol, reaction energy -6.9 kcal/mol
* CC(C)=C(C=S)NN, activation energy 77.4 kcal/mol, reaction energy 16.0 kcal/mol

# N#CC(=O)[C@]12C[C@H]1NP2
* N#C/C([O-])=C1/CC=[NH+]P1, activation energy 8.7 kcal/mol, reaction energy -6.4 kcal/mol
* N#CC(=O)C(=P)CC=N, activation energy 39.4 kcal/mol, reaction energy -6.2 kcal/mol
* N#CC(=O)[C@]12[CH-][C@H]1[NH2+]P2, activation energy 67.4 kcal/mol, reaction energy 53.4 kcal/mol
* CC1(C(=O)C#N)C2N=[PH]21, activation energy 85.1 kcal/mol, reaction energy -8.7 kcal/mol

# C=C(C)C/C=[NH+]/[BH2-]O
* CC1(C)CC1NBO, activation energy 28.4 kcal/mol, reaction energy -33.2 kcal/mol
* C=C(C)C/C=N/BO.[H][H], activation energy 46.2 kcal/mol, reaction energy 3.3 kcal/mol

# CN/C(=C\O)N(C)OC
* C/N=C(/CO)NC.C=O, activation energy 22.7 kcal/mol, reaction energy -27.6 kcal/mol

# C/C=C/N=C(/C)C(C)O
* CC/C=N\C(C)=C(\C)O, activation energy 41.0 kcal/mol, reaction energy -2.8 kcal/mol
* CC[C@H]1N=C(C)[C@@H](C)O1, activation energy 45.0 kcal/mol, reaction energy -20.0 kcal/mol
* CC/C=N\C(C)C(C)=O, activation energy 56.2 kcal/mol, reaction energy -9.6 kcal/mol
* C/C=C(C)/N=C\C(C)O, activation energy 59.3 kcal/mol, reaction energy 2.9 kcal/mol
* C=C(N/C=C/C)C(C)O, activation energy 65.9 kcal/mol, reaction energy 2.2 kcal/mol
* CC=C=N/C(C)=C\C.O, activation energy 81.8 kcal/mol, reaction energy 17.8 kcal/mol

# C[C@@H](/C(Cl)=N/N)[C@@H](C)N(C)N
* C[C@H]1/C(=N/N)NN(C)[C@@H]1C.Cl, activation energy 23.7 kcal/mol, reaction energy -2.0 kcal/mol
* C/C=C(C)/C(Cl)=N/N.CNN, activation energy 59.4 kcal/mol, reaction energy 20.2 kcal/mol
* C/C=C(/Cl)NN.C=CN(C)N, activation energy 61.3 kcal/mol, reaction energy 36.9 kcal/mol

# C=C[C@H](O)N[C@@H](C)N
* C=CC=O.CC(N)N, activation energy 38.8 kcal/mol, reaction energy 9.3 kcal/mol
* C=C/C=N/C(C)N.O, activation energy 44.3 kcal/mol, reaction energy 6.1 kcal/mol
* CCC(O)NC(C)=N, activation energy 47.6 kcal/mol, reaction energy -24.4 kcal/mol
* C[C@H]1N[C@H](C)[C@H](O)N1, activation energy 54.0 kcal/mol, reaction energy -16.8 kcal/mol
* C=C=CNC(C)N.O, activation energy 54.4 kcal/mol, reaction energy 25.4 kcal/mol
* C[C@H]1N[C@@H](C)[C@H](O)N1, activation energy 59.0 kcal/mol, reaction energy -16.4 kcal/mol
* C[C@@H]1[C@H](O)N[C@@]1(C)N, activation energy 89.0 kcal/mol, reaction energy -5.6 kcal/mol